Reactions found by calculation (electronic energies, gas phase; relative to separate molecules)

CC(N=[CH2:2])=[C:3]=O.ClC12OP1C[PH:1]2>>C/C(=N/[CH2:2][P:1]1CP2OC21Cl)[CH:3]=O
broken P1–H4; formed P1–C2, H4–C3
Ea = 25 ± 1 kcal/mol   ΔE -32 ± 1 kcal/mol

CC(N=[CH2:2])=[C:3]=O.ClC12OP1C[PH:1]2>>C/C(=N/[CH3:2])[C:3](=O)[P:1]1CP2OC21Cl
broken P1–H4; formed P1–C3, H4–C2
Ea = 27 ± 1 kcal/mol   ΔE -35 ± 1 kcal/mol

CC(N=[CH2:2])=[C:3]=O.ClC12OP1[CH2:1]P2>>C/C(=N/[CH3:2])[C:3](=O)[C@@H:1]1P[C@]2(Cl)OP21
broken C1–H4; formed C1–C3, H4–C2
Ea = 46 ± 2 kcal/mol   ΔE -31 ± 1 kcal/mol

CC(N=[CH2:2])=[C:3]=O.ClC12OP1[CH2:1]P2>>C/C(=N/[CH2:2][C@@H:1]1P[C@]2(Cl)OP21)[CH:3]=O
broken C1–H4; formed C1–C2, H4–C3
Ea = 49 ± 2 kcal/mol   ΔE -27 ± 1 kcal/mol